Calculated reactions, lowest barriers found (gas phase, electronic energies; products apart; closed-shell steps only)

Reactions of C[C@H]1N[C@H]2S[C@@]2(C)C1=O
- C[C@H]1N=C[C@@](C)(S)C1=O: energy change 3 ± 3 kJ/mol   Ea = 233 ± 3 kJ/mol


Reactions of CC[C@H]1CC[C@@]1(N)S
- CC[C@H]1CC[C@@]1([NH3+])[S-]: energy change 86 ± 3 kJ/mol   Ea = 136 ± 2 kJ/mol  ([1,3] hydrogen shift)
- CCC1CCC1=N.S: energy change 67 ± 2 kJ/mol   Ea = 173 ± 2 kJ/mol  (loss of hydrogen sulfide)
- CCCCCC(N)=S: energy change -88 ± 2 kJ/mol   Ea = 251 ± 2 kJ/mol
- CCC(CC)C(N)=S: energy change -97 ± 2 kJ/mol   Ea = 255 ± 2 kJ/mol
- CCC1CC=C1S.N: energy change 81 ± 2 kJ/mol   Ea = 313 ± 2 kJ/mol  (loss of ammonia)


Reactions of C=C1PC[C@H](C=O)[C@H]1C=O
- C=C1PC[C@H]2C1=CO[C@H]2O: energy change 10 ± 3 kJ/mol   Ea = 192 ± 3 kJ/mol
- C=C1PCC2=CO[C@@H](O)[C@@H]12: energy change 26 ± 3 kJ/mol   Ea = 206 ± 3 kJ/mol
- O=C[C@@H]1[C@@H](C=O)CP2C[C@@H]12: energy change -17 ± 3 kJ/mol   Ea = 228 ± 9 kJ/mol
- O=C[C@H]1C2=PC[C@@H]1[C@H](O)C2: energy change 174 ± 3 kJ/mol   Ea = 250 ± 3 kJ/mol
- O=C[C@H]1CP=C2COC[C@@H]21: energy change 14 ± 3 kJ/mol   Ea = 254 ± 9 kJ/mol
- O=C[C@H]1C2=PC[C@@H]1COC2: energy change 140 ± 3 kJ/mol   Ea = 259 ± 3 kJ/mol
- C=C1[C@H](C=O)[C@H]2[CH-][OH+]P1C2: energy change 259 ± 3 kJ/mol   Ea = 274 ± 3 kJ/mol